Isomers, calculated energies in kcal/mol (gas phase, no zero-point energy; best shapes found; ±0.6 kcal/mol)

C=CB1COC(C)(C)O1  0.0
C=C1CCCB(O)CO1  3.7
C=CB1COC(C)CO1  10.5
C=CB(O)COC(=C)C  11.8

CC(C#N)(CS)ON  0.0
CC1(ON)CSC1=N  4.0
CC1(ON)[C]NSC1  39.6

CCC(=S)[C@H](C)[C@H](C)C(=O)Cl  0.0
CCC(=S)[C@H](C)[C@@H](C)C(=O)Cl  0.9
CCC(=S)C(C)/C(C)=C(/O)Cl  19.6
C/C=C(\S)C(C)/C(C)=C(/O)Cl  21.2

COC1=COBC1=N  0.0
BN=C=C(C=O)OC  28.5
CO/C(C=O)=C1/BN1  35.7

C[C@H]1CO[C@@H](F)S1  0.0
O=CSCCCF  0.8
FC1OCCCS1  2.3
CCCOC(F)=S  3.9
FCCCOC=S  12.2
C=CCSC(O)F  14.8
C=CCOC(F)S  24.3
F[C]OCCCS  47.8

N/C=N/C1=CCCCO1  0.0
N=CNC1=CCCCO1  3.0
N=C/N=C1\CCCCO1  4.5
N=C[N-]C1=CCCC[OH+]1  57.6

CB1CCCC(C)S1  0.0
CBCCCC(C)=S  46.7
CB/C=C/CC(C)S  47.3
CBC[C@H]1C[C@@H](C)S1  48.7
CBCC/C=C(/C)S  50.8
C=C(S)CCCBC  53.4

CC1COCCC1=C=N  0.0
C=C(C)C(=C=N)CCO  7.6
C=CC(=C=N)C(C)CO  10.2
C[C@H]1COCC[C@]12C=N2  15.8
C[C@H]1COCC[C@@]12C=N2  16.1

CCC1SCCC1=N  0.0
CCSC(C#N)CC  1.9
CCSC(=C=N)CC  26.4

CCC(CF)C(S)=C=N  0.0
CCC=C=C(CF)NS  19.9
CCC(C#CNS)CF  26.6
CCC(C=C=[NH+][S-])CF  30.0